Computed reactions, easiest found (gas phase, no zero-point energy; relative to separate molecules; machine-learned potential, ±0.8 kcal/mol)

reactant: C=NP(C)CO.N=C(Cl)CS
product: CP(CO)NCN/C(Cl)=C\S
barrier: 32.5 kcal/mol
reaction energy: -16.7 kcal/mol

reactant: C=NP(C)CO.N=C(Cl)CS
product: CN(N/C(Cl)=C/S)P(C)CO
barrier: 44.7 kcal/mol
reaction energy: 11.3 kcal/mol